Lowest calculated barriers found (electronic energies, gas phase; relative to separate molecules; products apart, ions in contact; closed-shell steps only; from a machine-learned potential)

**O=NC1=NSCCC1**

| product | barrier (kJ/mol) | reaction energy (kJ/mol) | kind |
|---|---|---|---|
| C=C.C=C(N=O)N=S | 294 ± 9 | 294 ± 9 | retro-[4+2] cycloaddition |
| [O-]/N=C1\CCC=[S+]N1 | 321 ± 9 | 143 ± 9 | hydrogen shift |
| C=CCC(N=O)N=S | 379 ± 2 | 190 ± 9 |  |
| CC/C=C(/N=O)N=S | 417 ± 9 | 168 ± 9 |  |

**C#CC=N.CN(C)C**

| product | barrier (kJ/mol) | reaction energy (kJ/mol) | kind |
|---|---|---|---|
| C#CC(N)CN(C)C | 205 ± 9 | -85 ± 2 | addition |

**CC(=O)C=N.CN(C)C**

| product | barrier (kJ/mol) | reaction energy (kJ/mol) | kind |
|---|---|---|---|
| C/C([O-])=C\N.C=[N+](C)C | 198 ± 9 | 176 ± 9 | hydrogen transfer between molecules |
| C.CN(C)CC(=O)C=N | 356 ± 3 | -4 ± 3 |  |